Addition: 7 computed examples (gas phase, no zero-point energy; relative to separate molecules; closed-shell steps only; ±4 kJ/mol)

(barrier, reaction energy; kJ/mol)
C=C(Cl)CSC.N=NC1SN1O | CSCC(C)(Cl)N/N=C1\SN1O | 162 | -103
CCNC(=N)N.CPCC=O | CCNC(=N)NC(O)CPC | 143 | -70
C1P[C@@H]2N[C@H]12.FC1=C(Cl)CN1 | F[C@]1(P2C[C@H]3N[C@H]32)NC[C@@H]1Cl | 153 | -150
ClCC1=CCC1.ON1CNSC1 | ClC[C@@H]1CC[C@H]1ON1CNSC1 | 192 | -96
CN/N=C\CF.C[C@@H]1[C@H]2C(=S)[C@@H]12 | C/N=N/[C@@H](CF)S[C@@H]1[C@H]2[C@H](C)[C@@H]12 | 95 | -72
C/C=C1\CON1.C/N=C1N=CC\1=N/F | C=N[C@@]1([C@H](C)[C@H]2CON2)N=C/C1=N\F | 158 | -105
C/C(N)=C(\N)F.N/C=C/[S+]1[BH2-]C1 | C=C(N)C(N)(F)C(N)C[S+]1[BH2-]C1 | 148 | -104